[4+2] cycloaddition: 25 computed examples (gas phase, electronic energies; relative to separate molecules; closed-shell steps only)

barrier, reaction energy in kcal/mol
C#N.FC(F)c1ccco1 → FC(F)[C@@]12C=C[C@@H](N=C1)O2: 34.0 ± 0.7, 13.4 ± 0.7
Cc1ccco1.c1ccoc1 → C[C@@]12C=C[C@@H](O1)[C@@H]1C=CO[C@@H]12: 30.4 ± 0.5, 2.3 ± 0.5
C=CC(=C)C.O=Cc1ccc(Cl)cc1 → C=C(C)[C@@H]1C[C@]2(Cl)C=C[C@@]1(C=O)C=C2: 34.9 ± 1.0, 7.7 ± 1.0
C#N.C=C(C)c1ccco1 → CC1=C2OC=CC2C=NC1: 34.4 ± 0.7, -3.6 ± 0.7
Brc1ccco1.C=C/C=C/OC → CO[C@@H]1C=CC[C@H]2OC(Br)=C[C@@H]12: 28.2 ± 0.9, -23.6 ± 0.8
CC(=O)OC=O.c1ccncc1 → C[C@@]1(OC=O)O[C@H]2C=C[C@@H]1C=N2: 42.1 ± 0.9, 20.4 ± 0.9
C=CC(=C)C.c1coc(-c2ccncc2)c1 → C=C(C)[C@@H]1C[C@H]2C=NC=CC2=C2OC=C[C@H]21: 37.2 ± 1.2, 7.3 ± 1.1
Clc1ccco1.c1ccncc1 → Cl[C@@]12OC=C[C@@H]1N1C=CC2C=C1: 46.8 ± 0.9, 22.3 ± 0.9
CC(=O)O.ClCc1ccco1 → C[C@@]1(O)O[C@H]2C=C[C@]1(CCl)O2: 43.5 ± 0.8, 20.9 ± 0.8
C=CC=C.Fc1ccco1 → FC1=C[C@@H]2CC=CC[C@@H]2O1: 27.5 ± 0.7, -29.4 ± 0.7
N#CC=O.c1ccoc1 → C1=CO[C@@H]2C=CO[C@@H]2N=1: 56.8 ± 0.6, 43.9 ± 0.6
FC(F)(F)c1ccco1.c1ccncc1 → FC(F)(F)C1=C[C@@H]2C3C=CN(C=C3)[C@@H]2O1: 51.4 ± 1.1, 26.3 ± 1.1
C#CCc1ccco1.C=CN(C)C → C#CC[C@@]12C=C[C@@H](O1)[C@@H](N(C)C)C2: 29.6 ± 0.9, -8.6 ± 0.9
NC1C=CON1.O=C1C=NC1 → N[C@@H]1NO[C@H]2OC3=CN(C3)[C@H]21: 69.1 ± 0.8, 57.0 ± 0.8
CSC=O.c1c[nH]cn1 → CS[C@@H]1O[C@@H]2C=N[C@H]1N2: 37.8 ± 0.6, 22.4 ± 0.6
C=P.c1coc(-c2ccco2)c1 → C1=C[C@@H]2CP[C@@H]3C=COC3=C2O1: 18.5 ± 0.9, -10.0 ± 0.8
CC(=O)C=O.c1ccncc1 → CC(=O)[C@@H]1O[C@@H]2C=C[C@H]1N=C2: 31.5 ± 0.8, 12.7 ± 0.8
C=CC(=C)C.COC(=O)C=O → COC1(C=O)CC(C)=CCO1: 32.2 ± 0.4, -12.1 ± 0.5
Oc1ccccc1.Oc1ccco1 → OC1=C[C@@H]2C=C[C@H]1[C@@H]1C=CO[C@]21O: 43.4 ± 0.6, 9.6 ± 0.5
C=CC=C.N#Cc1ccco1 → C1=CCC(c2ccco2)=NC1: 31.1 ± 0.8, -27.3 ± 0.8
C=COC.CC#CC=O → COC1CC(C)=C=CO1: 27.1 ± 0.4, -6.3 ± 0.4
C1=CCC=C1.NC=O → N[C@@H]1O[C@H]2C=C[C@@H]1C2: 36.4 ± 0.6, 4.8 ± 0.6
Cc1ccco1.[N-]=[N+]=N → C[C@@]12C=C[C@@H](O1)[N+](=N)[N-]2: 39.5 ± 0.7, 21.6 ± 0.7
C#N.O=Cc1ccncc1 → O=CC1=C[C@@H]2C=N[C@H]1C=N2: 38.8 ± 0.7, 13.4 ± 0.7
C=P.O=COc1ccccc1 → O=COC1=C[C@@H]2C=C[C@H]1PC2: 18.8 ± 0.8, -7.0 ± 0.8